Computed reactions, easiest found (gas phase, no zero-point energy; relative to separate molecules; products apart, ions in contact; closed-shell steps only)

From C[C@H](Cl)N(C)[C@@H](C)Cl

| product | reaction energy (kJ/mol) | barrier (kJ/mol) | kind |
|---|---|---|---|
| C[C@@H](Cl)N1C[C@@H]1C.Cl | +100 ± 2 | 279 ± 3 | loss of hydrogen chloride |
| C=C[NH+](C)C(C)Cl.[Cl-] | +135 ± 2 | 320 ± 2 | loss of chloride |
| C/C=N/C(C)Cl.CCl | +62 ± 2 | 324 ± 2 | loss of chloromethane |
| C/C=N\C(C)Cl.CCl | +84 ± 2 | 337 ± 2 | loss of chloromethane |
| C/N=C(\C)Cl.CCCl | +75 ± 2 | 374 ± 9 |  |

From C=C(C#CO)PSCC

| product | reaction energy (kJ/mol) | barrier (kJ/mol) | kind |
|---|---|---|---|
| CC(=P)C#CO.CC=S | +134 ± 3 | 172 ± 3 |  |
| C=C1/C(=C\O)P1SCC | -49 ± 3 | 181 ± 3 |  |
| C=C.C=C(C#CO)PS | +107 ± 3 | 310 ± 3 | loss of ethylene |

From CO[C@@](C)(N)[C@](N)(O)CF

| product | reaction energy (kJ/mol) | barrier (kJ/mol) | kind |
|---|---|---|---|
| COC(C)(N)C(=O)CF.N | +60 ± 3 | 165 ± 3 | loss of ammonia |
| CC(=N)C(N)(O)CF.CO | +64 ± 3 | 234 ± 3 | loss of methanol |
| COC(C)(N)/C(N)=C\F.O | +95 ± 3 | 237 ± 3 | loss of water |
| COC(C)(N)C(=N)CF.O | +60 ± 3 | 255 ± 3 | loss of water |
| CO[C@@](C)(N)C[C@](N)(O)F | -55 ± 3 | 324 ± 3 |  |

From C=C/C=C/OC.C=CCC=C=O

| product | reaction energy (kJ/mol) | barrier (kJ/mol) | kind |
|---|---|---|---|
| CO[C@@H]1C=CCC[C@@H]1CC=C=O | -174 ± 2 | 102 ± 2 | [4+2] cycloaddition |

From BC.C#CCC=C=O

| product | reaction energy (kJ/mol) | barrier (kJ/mol) | kind |
|---|---|---|---|
| C#CC/C=C/OBC | -247 ± 2 | 24 ± 2 | addition |

From C=CN(C)C.O=COO

| product | reaction energy (kJ/mol) | barrier (kJ/mol) | kind |
|---|---|---|---|
| CN(C)C1CO1.O=CO | -198 ± 3 | 34 ± 3 |  |
| CN(C)[C@@H]1C[C@H](OO)O1 | +5 ± 3 | 94 ± 3 | [2+2] cycloaddition |
| CN(C)CCC(=O)OO | -110 ± 3 | 202 ± 3 | addition |
| CN(C)C(C=O)COO | +8 ± 3 | 252 ± 3 |  |

From O=C=CC(F)F.c1cc[nH]c1

| product | reaction energy (kJ/mol) | barrier (kJ/mol) | kind |
|---|---|---|---|
| FC(F)/C=C1/O[C@@H]2C=C[C@H]1N2 | +37 ± 3 | 81 ± 3 | [4+2] cycloaddition |
| O/C(=C\C(F)F)n1cccc1 | -66 ± 3 | 154 ± 3 | addition |
| C1=CCN=C1.OC#CC(F)F | +204 ± 3 | 171 ± 3 |  |
| O/C(=C\C(F)F)C1C=CN=C1 | -6 ± 3 | 172 ± 3 | addition |
| O=C(CC(F)F)c1ccc[nH]1 | -162 ± 3 | 175 ± 3 | addition |
| O=C(C=C(F)F)C1CC=CN1 | -6 ± 3 | 176 ± 3 | addition |

From C=COC.O=C=CCl

| product | reaction energy (kJ/mol) | barrier (kJ/mol) | kind |
|---|---|---|---|
| CO[C@@H]1CC(=O)[C@H]1Cl | -132 ± 2 | 43 ± 2 | [2+2] cycloaddition |
| COC(C)OC#CCl | +39 ± 2 | 162 ± 2 | addition |
| C=COCC(Cl)C=O | -129 ± 2 | 216 ± 2 | addition |
| C=COC(=O)C(C)Cl | -224 ± 2 | 233 ± 2 |  |

From CN(C)/C=C/N.F

| product | reaction energy (kJ/mol) | barrier (kJ/mol) | kind |
|---|---|---|---|
| CN(C)C(F)CN | -68 ± 2 | 94 ± 2 | addition |
| CN(C)CC(N)F | -69 ± 2 | 136 ± 2 | addition |

From CC(=O)N(C)N/C(=C/N)CN

| product | reaction energy (kJ/mol) | barrier (kJ/mol) | kind |
|---|---|---|---|
| C=C(C=N)NN(C)C(C)=O.N | +17 ± 3 | 171 ± 3 | loss of ammonia |
| C/N=C(\C)O.N=C([C]N)CN | +142 ± 3 | 179 ± 3 |  |
| C=C(O)N(C)N/C(=C/N)CN | +107 ± 3 | 279 ± 3 | [1,3] hydrogen shift |

From CS/C=C\N(C)C.Cl

| product | reaction energy (kJ/mol) | barrier (kJ/mol) | kind |
|---|---|---|---|
| CSCC(Cl)N(C)C | -88 ± 2 | 14 ± 2 | addition |
| CSC(Cl)CN(C)C | -61 ± 2 | 120 ± 2 | addition |
| C.CN(C)C(Cl)C=S | +11 ± 2 | 195 ± 2 |  |

From CCN/C(C#CF)=C/O

| product | reaction energy (kJ/mol) | barrier (kJ/mol) | kind |
|---|---|---|---|
| O/C=C1/NCC/C1=C/F | -190 ± 3 | 256 ± 9 |  |